Loss of hydrogen fluoride, calculated (electronic energies, gas phase; products apart; closed-shell steps only; ±2 kJ/mol)

(reaction energy; kJ/mol)
O=C(F)C(=S)C(=O)CO → F.O=C1COC(=O)C1=S: 3
CCC(=C=S)C(N)F → CCC(=C=S)C=N.F: 44
NC[C@](O)(F)[C@H](N)S → F.NC/C(O)=C(\N)S: 95
C=C(CC)C(F)CON → C=C(/C=C/ON)CC.F: 29
CC/C=C(\F)C=N → CCC=C=C=N.F: 144